Easiest reactions found, calculated (electronic energies, gas phase; reactants and products apart; closed-shell steps only)

{"reactant": "CC1=C=CN=C1.O=NCC1=CPS1", "reactions_kcal_mol": [{"product": "CC1=CN=CC1P1C=C(CN=O)S1", "barrier": -4.6, "reaction_energy": -97.9, "error": 2.3, "type": "addition"}, {"product": "CC1=CN=C[C@@]12[C@H]1PS[C@]12CN=O", "barrier": -0.8, "reaction_energy": -80.2, "error": 2.3, "type": "[2+1] cycloaddition"}]}

---

{"reactant": "CCCCN(O)CCO", "reactions_kcal_mol": [{"product": "CCCC/N=C/CO.O", "barrier": 65.1, "reaction_energy": -25.2, "error": 0.6, "type": "loss of water"}, {"product": "CCC/C=N/CCO.O", "barrier": 67.3, "reaction_energy": -24.8, "error": 0.6, "type": "loss of water"}]}

---

{"reactant": "CC[C@@H](Br)O[C@@H](C)OCBr", "reactions_kcal_mol": [{"product": "CC(Br)OCBr.CCC=O", "barrier": 46.3, "reaction_energy": 12.7, "error": 0.8}, {"product": "CBr.CCC(Br)OC(C)=O", "barrier": 89.2, "reaction_energy": -8.8, "error": 0.7, "type": "loss of bromomethane"}]}

---

{"reactant": "NO[C@@H]1[C@@H]2C[C@@H]21", "reactions_kcal_mol": [{"product": "C=C/C=C/ON", "barrier": 40.6, "reaction_energy": -27.2, "error": 0.4}, {"product": "N[C@@H]1C[C@@H]1C=O", "barrier": 51.3, "reaction_energy": -66.6, "error": 2.1}, {"product": "NOCC1C=C1", "barrier": 74.8, "reaction_energy": 11.5, "error": 0.4}]}